Loss of hydrogen fluoride, calculated (electronic energies, gas phase; products apart; closed-shell steps only; ±0.6 kcal/mol)

barrier, reaction energy in kcal/mol
- CC1=C(C)S[C@@]2(F)S[C@H]2C1 → CC1=C(C)SC2=C(C1)S2.F: 67.9, 45.3
- NC[C@@](F)(ON=S)[C@H](O)F → F.NCC(F)(C=O)ON=S: 55.7, 16.4
- CCC(C)(O)NCF → C=NC(C)(O)CC.F: 43.7, 15.7
- C=C[C@@](N)(F)S[C@@H](C)N → C=CC(=N)SC(C)N.F: 39.7, 5.6
- B[C@@]1([C@H](C)F)CO1 → BC1(C=C)CO1.F: 58.0, 13.1
- C=C[C@@](N)(F)[C@H](O)OC → C=CC(=N)C(O)OC.F: 28.9, 16.2